Isomers by computed energy, kJ/mol (gas phase, electronic energies; best shapes found)

| isomer | energy |
|---|---|
| C=C1C[C@H](CCl)[C@H](C)O1 | 0 |
| C[C@@H]1O[C@]2(C)C[C@]12CCl | 124 ± 3 |
| C=C1C[C@]1(CCl)[C@H](C)O | 127 ± 3 |

| isomer | energy |
|---|---|
| C#CN1COC(C)C1=O | 0 |
| C#C/N=C/C(C)OC=O | 36 ± 3 |
| C=C=NC1=C(C)OCO1 | 40 ± 3 |
| C#C/N=C1\OCOC1C | 45 ± 3 |
| C#C/N=C(/C=C)OCO | 101 ± 3 |
| C=C=N[C@@]12C[C@@H]1OCO2 | 112 ± 3 |
| C#CNC1=C(C)OCO1 | 118 ± 3 |

| isomer | energy |
|---|---|
| O[SiH2]Cc1cccs1 | 0 |
| C=C1C=CC([SiH2]O)S1 | 64 ± 2 |
| C1=C[C@@H]2O[SiH2]C[C@H]2S1 | 104 ± 2 |
| O[Si@@H]1C[C@@]12C=CCS2 | 143 ± 2 |
| [O-][SiH2]CC1=[S+]CC=C1 | 199 ± 2 |
| C1=C2C[SiH2]O[S+]2[CH-]C1 | 224 ± 2 |

| isomer | energy |
|---|---|
| CC1=NN(C)[C@@H]2OCO[C@H]12 | 0 |
| C/N=N/C(C)=C1\COCO1 | 72 ± 3 |
| CN/N=C(/C)C1=COCO1 | 89 ± 3 |
| C=NN/C(C)=C1\COCO1 | 105 ± 3 |
| CN/N=C(/C)[C@@]12CO[C@@H]1O2 | 210 ± 3 |

| isomer | energy |
|---|---|
| C[SiH2]N(C)C | 0 |
| CN(C)C[SiH3] | 123 ± 2 |
| C[NH+](C)C[SiH2-] | 294 ± 2 |

| isomer | energy |
|---|---|
| C=C=C=NC(C)(Br)CC | 0 |
| C=C(Br)[C]/N=C(/C)CC | 19 ± 3 |
| CC#CN1[C@@H](C)[C@]1(C)Br | 49 ± 3 |
| CC#CN1CC1(Br)CC | 63 ± 3 |

| isomer | energy |
|---|---|
| CC/N=C1\CC(O)C1(C)C | 0 |
| C=C(C)/C(CCO)=N/CC | 1 ± 3 |
| CCN1CC(C)=C1CCO | 63 ± 3 |
| CC/N=C1\C(CO)C1(C)C | 83 ± 3 |

| isomer | energy |
|---|---|
| C=C1C(=O)OC(=S)C1C | 0 |
| C=C1C(=O)OC(C)C1=S | 10 ± 3 |
| C=C1C(=O)OC(S)=C1C | 15 ± 3 |
| C=C1C(=O)O[C@@H]2S[C@]12C | 27 ± 3 |
| C=C1C(=C)C(S)OC1=O | 46 ± 3 |
| C=C1C(=O)SC1(C)C=O | 56 ± 3 |
| CC1(C=O)SCC1=C=O | 143 ± 3 |

| isomer | energy |
|---|---|
| CCC1=COC(OC)C1(C)C | 0 |
| CCC(C)(C=O)/C(C)=C/OC | 41 ± 2 |
| CC[C@@]12CO[C@]1(OC)C2(C)C | 144 ± 2 |

| isomer | energy |
|---|---|
| N=C[SiH2]CN | 0 |
| NC1NC[SiH2]1 | 22 ± 2 |
| N/C=[NH+]\C[SiH2-] | 133 ± 2 |
| NC1[NH2+]C[SiH-]1 | 138 ± 2 |